Calculated barriers (electronic energies, gas phase; closed-shell steps only; from a machine-learned potential)

NN(C1=[C:2](Br)[S:3]1)[NH2:1] → NN1C([S-:3])=[C:2](Br)[NH2+:1]1 ([1,4] shift of a group): broken C2–S3; formed N1–C2; barrier 6.5 ± 0.5 kcal/mol

N[N:2]([NH2:1])[C:3]1=[C:4](Br)[S:5]1 → Br[C:4]#[C:3][SH:5].N[N:2]=[NH:1] (fragmentation): broken N1–H6, N2–C3, C4–S5; formed S5–H6; barrier 30.1 ± 0.5 kcal/mol


C#C/C(=[CH:1]/[SH:2])[NH:3]N → C#C/C([CH2:1][SH:2])=[N:3]\N (rearrangement): broken S2–H4, N3–H5; formed C1–H4, S2–H5; barrier 37.4 ± 0.5 kcal/mol

C#C/C(N[NH2:2])=[CH:1]/S → C#C[C-]([NH+]=[NH:2])[CH2:1]S ([1,4] hydrogen shift): broken N2–H3; formed C1–H3; barrier 45.0 ± 0.5 kcal/mol

S/C=C(\N[NH2:3])[C:2]#[CH:1] → S/C=C1\N[NH:3][C:2]1=[CH2:1] (rearrangement): broken N3–H4; formed C1–H4, C2–N3; barrier 78.7 ± 0.5 kcal/mol


C/C(CCl)=C(\N)[C:3](C)([O:2][CH3:1])[Cl:4] → C/C(CCl)=C(\N)[C:3](C)=[O:2].[CH3:1][Cl:4] (loss of chloromethane): broken C1–O2, C3–Cl4; formed C1–Cl4; barrier 65.5 ± 0.8 kcal/mol

COC(C)(Cl)/C([NH2:1])=[C:2](/C)CCl → CO[C@](C)(Cl)C(=[NH:1])[C@H:2](C)CCl ([1,3] hydrogen shift): broken N1–H3; formed C2–H3; barrier 67.2 ± 0.8 kcal/mol

C/C(CCl)=C(\N)[C:2](Cl)([O:1]C)[CH3:3] → C/C(CCl)=C(\N)[C:2](Cl)=[CH2:3].C[OH:1] (loss of methanol): broken O1–C2, C3–H4; formed O1–H4; barrier 74.4 ± 0.8 kcal/mol

C/C(=C(\N)[C:2](C)(Cl)[O:1]C)[CH2:3]Cl → CC(/C(N)=[C:2](\C)Cl)=[CH:3]/Cl.C[OH:1] (loss of methanol): broken O1–C2, C3–H4; formed O1–H4; barrier 91.3 ± 0.8 kcal/mol


C=C(C)[C@@]12C(=O)[CH2:3][C@@H:2]1[O:1]2 → C=C(C)C1([OH:1])C(=O)[CH:3]=[CH:2]1 (rearrangement): broken O1–C2, C3–H4; formed O1–H4; barrier 61.3 ± 0.4 kcal/mol

CC(=[CH2:1])[C@@:2]12C(=O)C[C@@H:4]1[O:3]2 → CC([CH3:1])=[C:2]1C(=O)C[C:4]1=[O:3] (rearrangement): broken C2–O3, C4–H5; formed C1–H5; barrier 65.0 ± 2.0 kcal/mol